Easiest reactions found, calculated (gas phase, no zero-point energy; reactants and products apart; closed-shell steps only)

Start: CN(C)C.O/C=C\OC(F)(F)F
→ CNC.CO/C=C\OC(F)(F)F: barrier 71 ± 1 kcal/mol; ΔE +10 ± 1 kcal/mol

---

Start: C=COC.CC(=O)C/C=C\O
→ CO[C@@H](C)[C@H](C=O)CC(C)=O: barrier 30 ± 1 kcal/mol; ΔE -28 ± 1 kcal/mol
→ COCCC(C=O)CC(C)=O: barrier 41 ± 1 kcal/mol; ΔE -25 ± 1 kcal/mol

---

Start: C=C(C)/C=C/O.Oc1ccccc1
→ CC1=C[C@@H](O)[C@H]2C=CC=C[C@@]2(O)C1: barrier 43 ± 1 kcal/mol; ΔE -3 ± 1 kcal/mol

---

Start: CC/C=C/O.Cl
→ CCCC(O)Cl: barrier 25 ± 1 kcal/mol; ΔE -20 ± 1 kcal/mol
→ CCC(Cl)CO: barrier 41 ± 1 kcal/mol; ΔE -18 ± 1 kcal/mol
→ CC/C=C/Cl.O: barrier 53 ± 1 kcal/mol; ΔE -3 ± 1 kcal/mol

---

Start: C=C(C)/C=C\O.c1ccoc1
→ C/C(=C/C=O)CC1C=CCO1: barrier 32 ± 1 kcal/mol; ΔE -12 ± 1 kcal/mol

---

Start: NO/C(=C/P)CO
→ C=C(C=P)ON.O: barrier 51 ± 1 kcal/mol; ΔE +8 ± 1 kcal/mol
→ NOC1(CP)CO1: barrier 61 ± 1 kcal/mol; ΔE +8 ± 1 kcal/mol
→ NO.OCC#CP: barrier 75 ± 1 kcal/mol; ΔE +30 ± 1 kcal/mol
→ C=O.NO/C=C/P: barrier 94 ± 1 kcal/mol; ΔE +22 ± 1 kcal/mol

---

Start: CNCCC#CSC#N
→ C=C=CSC#N.C=NC: barrier 45 ± 1 kcal/mol; ΔE +18 ± 1 kcal/mol
→ C=C=C(CNC)SC#N: barrier 56 ± 1 kcal/mol; ΔE -3 ± 1 kcal/mol
→ CNC/C=C\[C]SC#N: barrier 69 ± 1 kcal/mol; ΔE +25 ± 1 kcal/mol

---

Start: C/N=N/CN.C=NC(=O)CC
→ C=NN(CN)C(O)(CC)N=C: barrier 33 ± 1 kcal/mol; ΔE -7 ± 1 kcal/mol

---

Start: C#N.NC(=O)/C=C/O
→ N=CC(C=O)C(N)=O: barrier 24 ± 1 kcal/mol; ΔE -15 ± 1 kcal/mol
→ N=COC(=N)/C=C/O: barrier 44 ± 1 kcal/mol; ΔE +8 ± 1 kcal/mol

---

Start: C=CC=C.O/C=C\C1CC1
→ O[C@@H]1CC=CC[C@@H]1C1CC1: barrier 28 ± 1 kcal/mol; ΔE -41 ± 1 kcal/mol
→ C=C[C@@H](C)[C@@H](C=O)C1CC1: barrier 31 ± 1 kcal/mol; ΔE -27 ± 1 kcal/mol
→ C=CCCO/C=C\C1CC1: barrier 56 ± 1 kcal/mol; ΔE -10 ± 1 kcal/mol

---

Start: C/C(=C\Cl)CF.ClC1=NS1
→ C[C@@]1(CF)SN=C(Cl)[C@H]1Cl: barrier 19 ± 1 kcal/mol; ΔE -62 ± 1 kcal/mol
→ C[C@@]1(CF)N=C(Cl)S[C@H]1Cl: barrier 22 ± 2 kcal/mol; ΔE -68 ± 1 kcal/mol

---

Start: N#C/C=C/O.Oc1ccccc1
→ N#C[C@@H](CO)[C@@H]1C=CC=CC1=O: barrier 44 ± 1 kcal/mol; ΔE -2 ± 1 kcal/mol
→ OC1=CC=C[C@@H]2N=C=C[C@@H](O)[C@H]12: barrier 58 ± 1 kcal/mol; ΔE +51 ± 1 kcal/mol
→ O[C@@H]1C=C=N[C@@]2(O)C=CC=C[C@@H]12: barrier 60 ± 1 kcal/mol; ΔE +52 ± 1 kcal/mol
→ OC1=CC=C[C@@H]2[C@H](O)C=C=N[C@H]12: barrier 62 ± 1 kcal/mol; ΔE +55 ± 1 kcal/mol
→ OC1=C[C@@H]2[C@H](C=C1)N=C=C[C@@H]2O: barrier 63 ± 1 kcal/mol; ΔE +54 ± 1 kcal/mol